Calculated reactions, lowest barriers found (gas phase, no zero-point energy; reactants and products apart; closed-shell steps only)

# CBC[SiH2]C1(Cl)CN1

| product | barrier (kcal/mol) | reaction energy (kcal/mol) | kind |
|---|---|---|---|
| CB1C[SiH2]C(Cl)CN1 | 27.8 ± 2.1 | -67.8 ± 0.6 |  |
| [CH2-]/[NH+]=C(/Cl)[SiH2]CBC | 37.3 ± 0.6 | +18.6 ± 0.6 | ring opening |
| CBC[Si@@H](Cl)[C@@H]1CN1 | 37.6 ± 0.6 | -37.8 ± 0.6 |  |
| CBC[SiH2]C1=NC1.Cl | 38.4 ± 0.6 | +20.8 ± 0.6 | loss of hydrogen chloride |
| CBC[SiH2]/C(Cl)=N/C | 59.2 ± 0.6 | -16.1 ± 0.6 |  |
| C=NC(Cl)[SiH2]CBC | 70.1 ± 0.6 | -10.9 ± 0.6 |  |

# CCCC(=S)C(O)C=N

| product | barrier (kcal/mol) | reaction energy (kcal/mol) | kind |
|---|---|---|---|
| C#N.CCC/C(S)=C/O | 47.3 ± 0.7 | +9.1 ± 0.6 | loss of hydrogen cyanide |
| CCCC(=S)[C@@H]1O[C@H]1N | 73.7 ± 0.7 | +11.2 ± 0.6 |  |
| CCCC=S.N=CC=O | 77.5 ± 2.1 | +21.8 ± 0.6 |  |
| CCCC(=S)C=O.[C-]#[NH+].[H][H] | 85.6 ± 0.6 | +52.8 ± 0.6 |  |

# C=C1SC1N.CCSSC#N

| product | barrier (kcal/mol) | reaction energy (kcal/mol) | kind |
|---|---|---|---|
| C=C1SC1NC(=N)SSCC | 51.6 ± 0.8 | -15.9 ± 0.8 | addition |

# C=CC1C=C1N.OCC(Br)P12=NC1O2

| product | barrier (kcal/mol) | reaction energy (kcal/mol) | kind |
|---|---|---|---|
| NC1=CC1CCOCC(Br)P12=NC1O2 | 58.5 ± 1.0 | -14.3 ± 1.0 | addition |

# COCC1(O)N=CN1

| product | barrier (kcal/mol) | reaction energy (kcal/mol) | kind |
|---|---|---|---|
| COC/C(O)=N\C=N | 14.8 ± 0.6 | -15.8 ± 0.6 | ring opening |
| C#N.COCC(=N)O | 47.7 ± 0.6 | -10.3 ± 0.6 | retro-[2+2] cycloaddition |

# C/C(=C\O)OC=C=C(N)CBr

| product | barrier (kcal/mol) | reaction energy (kcal/mol) | kind |
|---|---|---|---|
| C#C/C(N)=C/Br.C/C(O)=C\O | 55.5 ± 0.8 | +13.6 ± 0.8 |  |
| C[C@@]1(C=O)O[C@@H]1/C=C(/N)CBr | 59.2 ± 0.8 | -24.9 ± 0.8 |  |
| CC#CO.NC(=C=CO)CBr | 84.7 ± 0.8 | +33.4 ± 0.8 |  |
| C/C(=C\O)OC=C=C=N.CBr | 98.3 ± 0.8 | +24.2 ± 0.8 | loss of bromomethane |

# C[C@@H]1CNCC[C@@]1(Cl)CS

| product | barrier (kcal/mol) | reaction energy (kcal/mol) | kind |
|---|---|---|---|
| CC1CNCC=C1CS.Cl | 50.5 ± 0.7 | +19.7 ± 0.7 | loss of hydrogen chloride |
| C[C@@H]1C[NH2+]C[CH-][C@@]1(Cl)CS | 76.7 ± 0.8 | +71.7 ± 0.7 | hydrogen shift |
| C=S.C[C@@H]1CNCC[C@@H]1Cl | 91.5 ± 0.7 | +28.4 ± 0.7 |  |
| C=NCCC(Cl)(CC)CS | 109.9 ± 0.7 | +18.9 ± 0.7 |  |
| C=NC[C@@H](C)[C@](C)(Cl)CS | 113.3 ± 0.7 | +18.2 ± 0.7 |  |

# C=CN(N)CCl.FC1=C2CC12F

| product | barrier (kcal/mol) | reaction energy (kcal/mol) | kind |
|---|---|---|---|
| C=CN(CCl)[NH2+]C1=C(F)[C-](F)C1 | 9.4 ± 0.8 | 0.0 ± 0.8 |  |
| NN(CCl)CC[C@@]1(F)C2=C[C@]21F | 20.3 ± 0.8 | -24.9 ± 0.8 | addition |
| C[C@@H](N(N)CCl)[C@@]1(F)C2=C[C@]21F | 33.8 ± 0.9 | -21.4 ± 0.8 | addition |